[R]CC(=O)O with cyclopentadiene (addition): computed barriers against R (gas phase, no zero-point energy; relative to separate molecules; lowest routes found; machine-learned potential)

R = vinyl: C1=CCC=C1.C=CCC(=O)O → C=CCC(=O)OC1C=CCC1

| R | barrier (kcal/mol) | reaction energy (kcal/mol) |
|---|---|---|
| mercapto | 30.2 ± 0.7 | -12.4 ± 0.7 |
| methylthio | 30.3 ± 0.8 | -12.6 ± 0.8 |
| acetamido | 30.8 ± 0.9 | -12.6 ± 0.9 |
| chloromethyl | 31.1 ± 0.8 | -12.1 ± 0.8 |
| vinyl | 32.5 ± 0.4 | -11.9 ± 0.4 |
| dimethylamino | 34.6 ± 0.8 | -9.9 ± 0.8 |